NC(=O)C=O with 7 partners: lowest computed barriers found (electronic energies, gas phase; relative to separate molecules; closed-shell steps only)

| partner | products | barrier (kJ/mol) | reaction energy (kJ/mol) |
|---|---|---|---|
| nitrone | CN1COC(C(N)=O)O1 | 20 ± 3 | -76 ± 3 |
| hydroxyborane | [NH2+]=C(CO)OB[O-] | 41 ± 2 | -99 ± 2 |
| ozone | NC(=O)C(=O)OOO | 90 ± 9 | -251 ± 2 |
| ethanol | CCOC(O)C(N)=O | 121 ± 2 | -72 ± 2 |
| methyl vinyl ether | COC(C)OC(=N)C=O | 137 ± 3 | -30 ± 3 |
| furan | N[C@]1(C=O)O[C@H]2C=C[C@@H]1O2 | 155 ± 3 | +80 ± 3 |
| trimethylphosphine | CP(C)CC(O)C(=N)O | 245 ± 3 | -16 ± 3 |